Computed activation energies (gas phase, electronic energies)

# C=CC1=C(C)NCC1C

| product | barrier (kJ/mol) | kind |
|---|---|---|
| C=C1NCC(C)/C1=C/C | 169 ± 3 | [1,5] hydrogen shift |
| C=C[C@@]1(C(C)=N)C[C@H]1C | 316 ± 9 | [1,3] shift of a group |
| C=C[C@@]12C[C@@H]1NC[C@H]2C | 323 ± 3 |  |
| C=CC(C(C)=N)=C(C)C | 337 ± 3 |  |
| C/C=C1\C(C)=NCC1C | 366 ± 3 | [1,5] hydrogen shift |
| CC1CN=C2CCC=C21.[H][H] | 429 ± 3 | loss of hydrogen |
| C=C/C(CC)=C(\C)N=C | 457 ± 3 |  |